Calculated relative energies of isomers, eV (gas phase, no zero-point energy; best shapes found; machine-learned potential, ±0.02 eV)

| isomer | energy |
|---|---|
| C=CC1(C)SC1(Br)Br | 0.00 |
| C=CC(=C)C(S)(Br)Br | 0.24 |
| SC(Br)(Br)C1=CCC1 | 0.41 |

| isomer | energy |
|---|---|
| CC(N)([O-])CC(N)=O | 0.00 |
| CC(N)(O)/C=C(\N)[O-] | 0.73 |
| CC(N)([O-])CC(=N)O | 0.79 |
| [CH2-]C(N)(O)CC(N)=O | 1.63 |